Lowest calculated barriers found (gas phase, no zero-point energy; relative to separate molecules; ±4 kJ/mol)

C1=C[C@@H]2N[C@@H]2S1.C=C1CNC1=C
→ C1NC2=C1C[C@H]1[C@@H]3N[C@@H]3S[C@H]1C2: barrier 116 kJ/mol, energy change -143 kJ/mol
→ C=C1CN=C1C[C@H]1CS[C@H]2N[C@@H]12: barrier 119 kJ/mol, energy change -114 kJ/mol
→ CC1=C(C[C@]23N[C@H]2C=CS3)NC1: barrier 245 kJ/mol, energy change -106 kJ/mol

C=NC(C)SN.N=C=CCCN
→ C[C@@H](SN)N(C)[C@@H](C#N)CCN: barrier 144 kJ/mol, energy change -158 kJ/mol